[1,5] shift of a group, calculated (gas phase, electronic energies; closed-shell steps only; machine-learned potential)

barrier in kJ/mol
CC/C(C)=C(\C#CN)SC | C=C(C)C(=C=C(C)N)SC | 308 ± 3
N=C/C=C1/CON=CS1 | S=C1/C=C\N/C=N\OC1 | 320 ± 3
CC1COC=N/C1=C\CO | C=CC1=N[C@@H](O)OC[C@H]1C | 310 ± 3
CC1CC(=O)C1=C=C=C=S | CC1CC(=O)C#CC#CS1 | 304 ± 9
CC/C(O)=N\C#CF | C=C(O)N=C=C(C)F | 328 ± 2
COC(N)/C(C)=C\C1=CC1 | COC1C/C1=C/C(C)=C/N | 207 ± 3
C=C1N=CC1(C)OC | CCC1=NC=C1OC | 357 ± 9
CC1(C)N=C(S)C=NC1Cl | CC1=NC(S)=CN(C)C1Cl | 259 ± 3
O=C=C=NC1=CNC1 | N=CC1=NC(=C=O)C1 | 124 ± 3
CC=C=C(C)N=C=O | C#C/C(C)=N\C(C)=O | 345 ± 2
CCSC(=C=C=S)CC | CCSC#CC(=S)CC | 268 ± 4
CO/C=N\C(=O)C(=O)F | CO/C(=N\C=O)C(=O)F | 253 ± 3